Calculated reactions (gas phase, electronic energies; relative to separate molecules; closed-shell steps only; machine-learned potential)

**CC/C(Cl)=C/C(=O)O**

| product | barrier (kJ/mol) |
|---|---|
| CCC1(Cl)C=C(O)O1 | 251 ± 2 |
| C=C(Cl)CC.O=C=O | 283 ± 2 |
| OC(O)=CC1(Cl)CC1 | 286 ± 2 |
| CCC(Cl)=C=C(O)O | 300 ± 2 |
| CC=C=CC(=O)O.Cl | 316 ± 2 |
| CCC(Cl)=C=C=O.O | 330 ± 2 |

**C=C(S)N(C)O.NC[Si]1(N)CN1**

| product | barrier (kJ/mol) |
|---|---|
| C/C(S)=[N+](\C)[O-].NC[Si]1(N)CN1 | 159 ± 4 |
| CN(O)[C@@H](S)CNC[Si@@]1(N)CN1 | 174 ± 4 |

**C#C/C(C)=C/S.NCC#COCl**

| product | barrier (kJ/mol) |
|---|---|
| CC(=C=CC(=C=O)CN)C=S.Cl | 15 ± 9 |
| CC(=C=CCl)C=[SH+].NCC#C[O-] | 21 ± 9 |
| CC(=C=CC(=C=O)CN)C(S)Cl | 23 ± 9 |
| C#CC(C)(Cl)C=[SH+].NCC#C[O-] | 26 ± 9 |

**CN=C=C=C(C)SN**

| product | barrier (kJ/mol) |
|---|---|
| CN=C=C/C(C)=[S+]\[NH-] | 106 ± 2 |
| CNC1=C=C(C)SN1 | 208 ± 2 |
| C=N[C]/C=C(\C)SN | 250 ± 2 |
| C=C=C=C=NC.[NH3+][S-] | 255 ± 2 |
| C=C(C#CNC)SN | 285 ± 2 |

**CC1(N)CCCC1=O**

| product | barrier (kJ/mol) |
|---|---|
| C[C@@]12CCC[C@]1(O)N2 | 263 ± 2 |
| CCCC(C)=N.[C-]#[O+] | 361 ± 2 |
| C=CCC(C)(N)C=O | 364 ± 2 |
| CC(=N)CCCC=O | 415 ± 2 |
| CCCC(=O)C(C)=N | 429 ± 2 |
| C[C@@]1(N)C[C@H]2C[C@]21O | 440 ± 2 |

**C1O[C@H]2CC[C@H]2O1**

| product | barrier (kJ/mol) |
|---|---|
| OCOC1C=CC1 | 309 ± 1 |
| CCC1[CH-][O+]=CO1 | 326 ± 8 |
| C=O.O=CC1CC1 | 329 ± 1 |
| O=COC1CCC1 | 368 ± 8 |
| C=CC1COCO1 | 393 ± 1 |

**CSC(F)=C=CN**

| product | barrier (kJ/mol) |
|---|---|
| CSC#CC=N.F | 126 ± 2 |
| CSC#CC(N)F | 180 ± 2 |
| CS/C(F)=C/C=N | 196 ± 2 |
| C=S.NCC#CF | 250 ± 2 |
| C.NC#CC(F)=S | 294 ± 9 |
| CF.NC=C=C=S | 349 ± 2 |

**O=P(O)(O)OC(CO)CF**

| product | barrier (kJ/mol) |
|---|---|
| OP1(O)(O)OCC(CF)O1 | 125 ± 3 |
| O=P([O-])([OH2+])OC(CO)CF | 219 ± 3 |
| OCC1(CF)OP1(O)(O)O | 254 ± 3 |
| C=C(CO)OP(=O)(O)O.F | 274 ± 3 |
| O=P(O)(O)O.OC/C=C/F | 289 ± 3 |
| F.O=P1(O)OCC(CO)O1 | 304 ± 3 |

**CC1=NC1N=O.CCP**

| product | barrier (kJ/mol) |
|---|---|
| CC1=NC1.CCPN=O | 224 ± 3 |

**C[C@@H]1O[C@]12CN=C(OCF)C2**

| product | barrier (kJ/mol) |
|---|---|
| CC(O)C1=CC(OCF)=NC1 | 244 ± 3 |
| CC(=O)C1CN=C(OCF)C1 | 259 ± 9 |
| CC(O)C1=CN=C(OCF)C1 | 266 ± 3 |
| C=CC1(O)CN=C(OCF)C1 | 266 ± 3 |

**C[C@@H]1CO[C@@](C)(N)[C@H]1N**

| product | barrier (kJ/mol) |
|---|---|
| C=C(N)[C@@H](N)[C@H](C)CO | 230 ± 3 |
| CC(=O)[C@@H](N)[C@H](C)CN | 303 ± 3 |
| C=C(C)[C@H](N)[C@](C)(N)O | 372 ± 3 |
| CCCOC(C)(N)C=N | 405 ± 3 |
| C[C@@H]1CO[C@@H](C)C1(N)N | 473 ± 3 |

**O=P(O)(O)OCC(O)c1ccc(Cl)cc1**

| product | barrier (kJ/mol) |
|---|---|
| OP1(O)(O)OCC(c2ccc(Cl)cc2)O1 | 99 ± 4 |
| COP(=O)(O)O.O=Cc1ccc(Cl)cc1 | 457 ± 4 |